Computed reactions, easiest found (electronic energies, gas phase; products apart; ±2 kJ/mol)

CC(N)SC(C)(C)N

| product | barrier (kJ/mol) | reaction energy (kJ/mol) |
|---|---|---|
| CC(C)([NH3+])[S-].CC=N | 155 | 172 |
| C=C(C)SC(C)N.N | 306 | 74 |
| C=CSC(C)(C)N.N | 325 | 74 |